Calculated start, saddle point and product (electronic energies, gas phase; from a machine-learned potential, ±0.7 kcal/mol)

CCCc1cc(=S)[nH]n1N → CCCc1cc(S)nn1N ([1,3] hydrogen shift)

21
reactant, positions in Å
C 2.609 -0.324 0.418
C 1.586 0.129 1.451
C 0.424 0.900 0.835
C -0.466 0.050 -0.006
C -0.681 -1.286 -0.002
C -1.694 -1.589 -0.979
S -2.239 -3.036 -1.549
N -2.135 -0.363 -1.423
N -1.248 0.650 -0.994
N -1.841 1.876 -0.642
H 3.027 0.534 -0.108
H 2.160 -0.983 -0.323
H 3.431 -0.860 0.889
H 1.204 -0.731 2.005
H 2.070 0.774 2.185
H 0.797 1.722 0.222
H -0.184 1.360 1.616
H -0.161 -2.033 0.570
H -2.452 -0.290 -2.378
H -2.712 1.696 -0.152
H -2.046 2.378 -1.493

21
transition state, 33 kcal/mol above the reactant
C 2.614 -0.255 0.467
C 1.585 0.175 1.504
C 0.400 0.921 0.898
C -0.477 0.051 0.060
C -0.615 -1.325 0.016
C -1.646 -1.577 -0.910
S -2.418 -2.799 -1.850
N -2.140 -0.411 -1.345
N -1.354 0.595 -0.828
N -1.742 1.924 -0.831
H 3.018 0.613 -0.055
H 2.177 -0.918 -0.279
H 3.445 -0.780 0.935
H 1.224 -0.692 2.060
H 2.059 0.831 2.235
H 0.751 1.757 0.291
H -0.211 1.358 1.691
H -0.018 -2.048 0.541
H -2.755 -1.082 -2.236
H -2.673 1.995 -0.435
H -1.775 2.244 -1.790

21
product, -9 kcal/mol relative to the reactant
C 2.599 -0.203 0.411
C 1.601 0.105 1.520
C 0.399 0.910 1.036
C -0.494 0.130 0.128
C -0.666 -1.230 -0.044
C -1.684 -1.347 -1.009
S -2.332 -2.846 -1.642
N -2.125 -0.163 -1.418
N -1.378 0.717 -0.710
N -1.568 2.085 -0.837
H 3.009 0.719 -0.002
H 2.128 -0.753 -0.403
H 3.429 -0.799 0.786
H 1.254 -0.820 1.982
H 2.098 0.673 2.308
H 0.727 1.811 0.517
H -0.188 1.250 1.892
H -0.133 -2.024 0.449
H -3.239 -2.246 -2.420
H -2.529 2.286 -0.588
H -1.456 2.320 -1.816

Changing bonds at start, saddle and product (Å; atoms numbered as listed): N8-H19 1.01, 1.27, 2.57; S7-H19 2.88, 1.79, 1.34


C/C=C(\N)C(=O)CCOC → C/C=C1\NC1(O)CCOC

23
reactant, positions in Å
C -2.907 -2.350 -0.376
C -1.819 -1.422 0.062
C -1.503 -0.313 -0.634
N -2.174 0.081 -1.783
C -0.450 0.645 -0.207
O -0.189 1.594 -0.926
C 0.243 0.472 1.130
C 1.579 1.174 1.162
O 2.466 0.433 0.353
C 3.681 1.117 0.158
H -3.781 -1.789 -0.712
H -2.584 -2.979 -1.209
H -3.215 -3.012 0.430
H -1.267 -1.655 0.958
H -1.670 0.795 -2.287
H -2.507 -0.665 -2.370
H 0.389 -0.580 1.360
H -0.417 0.885 1.895
H 1.958 1.220 2.189
H 1.479 2.193 0.781
H 3.516 2.070 -0.352
H 4.184 1.309 1.111
H 4.314 0.485 -0.457

23
transition state, 65 kcal/mol above the reactant
C -2.385 -2.849 -0.893
C -1.304 -1.869 -0.562
C -1.399 -0.549 -0.826
N -2.348 0.321 -1.331
C -0.522 0.499 -0.361
O -0.086 1.408 -1.189
C -0.107 0.670 1.062
C 1.203 1.405 1.225
O 2.213 0.589 0.682
C 3.457 1.249 0.654
H -3.260 -2.341 -1.299
H -2.055 -3.577 -1.637
H -2.708 -3.410 -0.014
H -0.394 -2.228 -0.100
H -0.646 1.295 -1.985
H -3.289 -0.023 -1.152
H -0.058 -0.313 1.526
H -0.910 1.223 1.553
H 1.390 1.592 2.288
H 1.173 2.369 0.708
H 3.408 2.147 0.031
H 3.776 1.536 1.661
H 4.181 0.559 0.233

23
product, 37 kcal/mol relative to the reactant
C -1.503 -2.884 -1.361
C -0.610 -1.722 -1.056
C -1.063 -0.509 -0.793
N -2.268 0.241 -0.705
C -0.956 0.873 -0.399
O -0.565 1.879 -1.274
C -0.627 1.260 1.014
C 0.856 1.487 1.214
O 1.531 0.269 0.991
C 2.927 0.436 1.071
H -2.541 -2.563 -1.434
H -1.227 -3.358 -2.303
H -1.434 -3.646 -0.584
H 0.462 -1.868 -1.032
H -0.852 1.619 -2.153
H -2.829 0.042 0.116
H -0.966 0.471 1.686
H -1.161 2.181 1.254
H 1.046 1.840 2.235
H 1.215 2.250 0.516
H 3.282 1.144 0.316
H 3.228 0.799 2.059
H 3.381 -0.535 0.893

Bond lengths, start to saddle to product (Å; atoms in order): N4-H15 1.01, 2.07, 2.45; N4-C5 2.40, 2.08, 1.49; O6-H15 2.16, 0.98, 0.96


O=C1CCC1=C=S → C=C([O-])C(=C)C#[S+] (ring opening)

11
reactant, positions in Å
O -0.766 -0.827 -2.069
C -0.480 -0.485 -0.958
C -0.939 -0.901 0.443
C 0.035 0.158 1.042
C 0.463 0.522 -0.374
C 1.307 1.359 -0.932
S 2.286 2.325 -1.644
H -0.704 -1.935 0.682
H -1.996 -0.719 0.622
H 0.833 -0.256 1.655
H -0.454 0.968 1.576

11
transition state, 52 kcal/mol above the reactant
O 0.054 -1.457 -1.696
C -0.250 -0.721 -0.779
C -1.397 -0.804 0.081
C 0.773 0.096 1.174
C 0.620 0.388 -0.188
C 0.798 1.530 -0.844
S 0.983 2.812 -1.683
H -2.051 -1.663 0.015
H -1.745 0.090 0.572
H 0.893 -0.933 1.470
H 0.907 0.870 1.918

11
product, 49 kcal/mol relative to the reactant
O 0.224 -1.580 -1.437
C -0.257 -0.780 -0.644
C -1.602 -0.676 -0.226
C 1.107 0.086 1.258
C 0.614 0.302 0.002
C 0.577 1.456 -0.704
S 0.570 2.708 -1.600
H -2.344 -1.330 -0.658
H -1.881 0.046 0.525
H 1.023 -0.901 1.688
H 1.554 0.877 1.840

Bond lengths, start to saddle to product (Å; atoms in order): C3-C4 1.56, 2.59, 3.18